Calculated start, saddle point and product (gas phase, electronic energies; ±3 kJ/mol)

COC(CC(N)=O)OC → COC(CC(=N)O)OC ([1,3] hydrogen shift)

Reactant (Å):
C -0.2 0.1 0.1
O -1.3 0.6 0.8
C -1.1 0.5 2.2
O -0.2 0.8 -1.1
C 0.1 2.2 -1.0
C -0.4 -1.3 -0.2
C 0.8 -2.0 -0.8
N 1.5 -1.4 -1.8
O 1.2 -3.1 -0.4
H 0.7 0.3 0.6
H -2.0 0.9 2.7
H -0.2 1.0 2.6
H -1.1 -0.6 2.5
H -0.7 2.7 -0.4
H 1.0 2.3 -0.5
H 0.1 2.6 -2.0
H -0.7 -1.9 0.7
H -1.2 -1.4 -0.9
H 1.1 -0.5 -2.1
H 2.2 -1.8 -2.2

Transition state (Å), 195 kJ/mol above it:
C -0.3 0.2 0.1
O -1.3 0.6 0.9
C -1.1 0.4 2.2
O -0.3 0.9 -1.1
C -0.0 2.3 -1.0
C -0.4 -1.3 -0.2
C 0.8 -1.8 -0.9
N 1.6 -1.3 -1.9
O 1.3 -3.0 -0.7
H 0.7 0.4 0.6
H -2.0 0.9 2.7
H -0.2 1.0 2.6
H -1.0 -0.6 2.5
H -0.8 2.7 -0.4
H 0.9 2.4 -0.5
H -0.0 2.7 -2.0
H -0.5 -1.9 0.7
H -1.2 -1.4 -0.9
H 1.4 -0.4 -2.3
H 2.1 -2.5 -1.6

Product (Å), at 53 kJ/mol:
C -0.2 0.2 0.0
O -1.3 0.6 0.8
C -1.1 0.4 2.2
O -0.3 0.9 -1.2
C -0.1 2.3 -1.0
C -0.3 -1.2 -0.3
C 0.9 -1.8 -1.0
N 1.6 -1.2 -1.9
O 1.3 -3.0 -0.6
H 0.7 0.5 0.5
H -1.9 0.8 2.8
H -0.2 0.9 2.5
H -1.0 -0.7 2.5
H -0.9 2.8 -0.4
H 0.8 2.5 -0.5
H -0.1 2.8 -2.0
H -0.4 -1.8 0.6
H -1.2 -1.4 -0.9
H 1.2 -0.3 -2.1
H 2.0 -3.3 -1.1

Changing bonds at start, saddle and product (Å; atoms numbered as listed): N8-H20 1.00, 1.32, 2.25; O9-H20 2.49, 1.32, 0.97